Computed reactions and their energies (gas phase, no zero-point energy; reactants and products apart; ±0.7 kcal/mol)

**CCOSN1OC(=O)C1C**
→ C/C=N/SOCC.O=C=O: ΔE -45.5 kcal/mol  (retro-[2+2] cycloaddition)
→ C/C=N\SOCC.O=C=O: ΔE -46.3 kcal/mol  (retro-[2+2] cycloaddition)
→ C=C.CC1C(=O)ON1SO: ΔE +23.4 kcal/mol  (loss of ethylene)

* * *

**OC/C=C1\CN1.OSC1CO1**
→ O=[SH]C1CO1.OCCC1=NC1: ΔE +10.2 kcal/mol

* * *

**C/N=C(/N)[C@@]1(C)OCS[C@H]1C**
→ CNC(=N)[C@@]1(C)OCS[C@H]1C: ΔE -5.9 kcal/mol  ([1,3] hydrogen shift)